Lowest calculated barriers found (gas phase, no zero-point energy; reactants and products apart; closed-shell steps only; from a machine-learned potential)

CC(Br)C1=NS1.NC(=O)/N=C/F

| product | reaction energy (kcal/mol) | barrier (kcal/mol) |
|---|---|---|
| C[C@@H](Br)[C@]12OC(N)=N[C@H](F)N1S2 | -22.9 ± 0.8 | 15.7 ± 0.9 |
| CC(Br)C#N.NC1=NC(F)SO1 | -17.7 ± 0.8 | 16.9 ± 0.9 |
| CC(Br)C1=NS1.N=C(O)/N=C/F | 15.4 ± 0.8 | 45.1 ± 0.8 |

NC1CCN(CCO)O1

| product | reaction energy (kcal/mol) | barrier (kcal/mol) |
|---|---|---|
| N=CCCN(O)CCO | 15.0 ± 0.6 | 51.9 ± 0.6 |
| NC(O)CC/N=C\CO | -22.2 ± 0.6 | 63.0 ± 0.6 |
| N.OCCN1CC=CO1 | 21.0 ± 0.6 | 75.2 ± 0.6 |
| NC1CCN(CO)CO1 | -30.8 ± 0.6 | 83.6 ± 0.6 |

C=C=CC[O+](C)C(C)=O

| product | reaction energy (kcal/mol) | barrier (kcal/mol) |
|---|---|---|
| C=CC(=C)/[O+]=C(/C)OC | -28.9 ± 0.4 | 9.7 ± 0.4 |

S=C=C1CS1

| product | reaction energy (kcal/mol) | barrier (kcal/mol) |
|---|---|---|
| C=C1SC1=S | -6.9 ± 0.4 | 28.4 ± 2.0 |
| C1#CSSC1 | 41.2 ± 0.4 | 73.5 ± 2.0 |

O=C1CC(c2cccs2)C(=O)N1

| product | reaction energy (kcal/mol) | barrier (kcal/mol) |
|---|---|---|
| O=C1N=C(O)CC1c1cccs1 | 15.8 ± 0.8 | 53.9 ± 0.8 |
| O=C1CC(c2cccs2)C(O)=N1 | 16.0 ± 0.8 | 54.4 ± 0.8 |
| NC(=O)CC(=C=O)c1cccs1 | 29.4 ± 0.8 | 83.7 ± 0.8 |
| N=C1OC(=O)CC1c1cccs1 | 18.7 ± 0.8 | 86.6 ± 0.8 |
| O=C1C/C(=C2/C=CCS2)C(=O)N1 | 6.0 ± 0.8 | 92.5 ± 0.8 |
| O=C=NC(=O)CCc1cccs1 | 16.7 ± 0.8 | 107.1 ± 0.8 |
| CC(C(=O)N=C=O)c1cccs1 | 17.2 ± 0.8 | 109.3 ± 0.8 |

NN1CCC(=O)[C@@]2(N)C[C@@H]12

| product | reaction energy (kcal/mol) | barrier (kcal/mol) |
|---|---|---|
| CC1C(=N)C(=O)CCN1N | -10.7 ± 0.7 | 55.0 ± 2.1 |
| NC1=CCN(N)CCC1=O | -7.7 ± 0.7 | 65.9 ± 0.7 |
| N=C1CCN(N)CCC1=O | -1.2 ± 0.7 | 78.0 ± 2.1 |

C/C(Br)=N/CN

| product | reaction energy (kcal/mol) | barrier (kcal/mol) |
|---|---|---|
| C=C(Br)NCN | 11.3 ± 0.4 | 71.5 ± 0.4 |

CC/C=C\C1CCC1

| product | reaction energy (kcal/mol) | barrier (kcal/mol) |
|---|---|---|
| C/C=C/C=C/CCC | -10.7 ± 0.3 | 61.4 ± 0.3 |
| C/C=C\C=C\CCC | -9.3 ± 0.3 | 66.3 ± 0.3 |
| C=C.C=C/C=C\CC | 18.6 ± 0.3 | 70.9 ± 2.0 |

CC(=O)CC1CC(=O)NC1=O

| product | reaction energy (kcal/mol) | barrier (kcal/mol) |
|---|---|---|
| CC(=O)CC1CC(O)=NC1=O | 16.4 ± 0.8 | 54.2 ± 0.8 |
| CC(=O)CC1CC(=O)N=C1O | 17.7 ± 0.8 | 55.4 ± 0.8 |
| C[C@@]1(O)C[C@@H]2CC(=O)N=C2O1 | 23.0 ± 0.8 | 56.9 ± 0.8 |
| C=C(O)CC1CC(=O)NC1=O | 11.7 ± 0.8 | 70.2 ± 0.8 |
| C/C(O)=C/C1CC(=O)NC1=O | 8.4 ± 0.8 | 70.7 ± 0.8 |
| CC(=O)CC1C=C(O)NC1=O | 25.0 ± 0.8 | 80.0 ± 0.8 |
| CC(=O)CC1=C(O)NC(=O)C1 | 26.7 ± 0.8 | 83.2 ± 0.8 |
| CC(=O)CC(C=C=O)C(N)=O | 33.3 ± 0.8 | 85.9 ± 0.8 |
| C.O=C=CC1CC(=O)NC1=O | 30.2 ± 0.8 | 92.2 ± 0.8 |
| CC(=O)/C=C/C(=O)NC(C)=O | 26.9 ± 0.8 | 105.8 ± 0.8 |
| CC(=O)CCCC(=O)N=C=O | 19.5 ± 0.8 | 108.9 ± 0.8 |
| CC(=O)CC(C)C(=O)N=C=O | 18.4 ± 0.8 | 111.2 ± 0.8 |

C=CNO/C(C)=C\C

| product | reaction energy (kcal/mol) | barrier (kcal/mol) |
|---|---|---|
| CC(=O)C(C)CC=N | -59.2 ± 0.6 | 15.4 ± 0.6 |
| C=CNC(C)C(C)=O | -50.7 ± 0.6 | 21.6 ± 2.1 |
| C=C=N.CCC(C)=O | -28.6 ± 0.6 | 28.9 ± 2.1 |

O=C1CCN1F

| product | reaction energy (kcal/mol) | barrier (kcal/mol) |
|---|---|---|
| C=C.O=C=NF | 29.4 ± 0.4 | 43.3 ± 0.4 |
| O=C(F)N1CC1 | -42.7 ± 0.4 | 46.2 ± 0.4 |
| F.O=C1CC=N1 | -27.5 ± 0.4 | 58.9 ± 0.4 |
| C=C=O.C=NF | 21.1 ± 0.4 | 59.8 ± 0.4 |
| O=CC/C=N/F | -2.4 ± 0.4 | 69.0 ± 0.5 |
| OC1=CCN1F | 21.3 ± 0.4 | 84.6 ± 0.4 |

C/C=C(/CC(C)(C)N)N=O

| product | reaction energy (kcal/mol) | barrier (kcal/mol) |
|---|---|---|
| C=C/C(CC(C)(C)N)=N\O | -12.5 ± 0.7 | 24.8 ± 0.7 |
| CC1ON=C1CC(C)(C)N | -5.2 ± 0.7 | 35.5 ± 0.7 |
| C[C@@H]1C[C@@](C)(N)C[C@H]1N=O | -10.3 ± 0.7 | 93.4 ± 0.7 |